Computed reactions, easiest found (electronic energies, gas phase; products apart; closed-shell steps only)

reactant: C#CCSCC(C)(C)C
product: C=C=C.CC(C)(C)C=S
barrier: 40.7 ± 0.6 kcal/mol
reaction energy: 19.2 ± 0.6 kcal/mol

reactant: Clc1ccc(CSCc2ccncc2)cc1
product: ClC1=C[C@H]2[C@H]3C=N[C@@H]4C=C3CSC[C@@]42C=C1
barrier: 71.4 ± 1.2 kcal/mol
reaction energy: 58.4 ± 1.1 kcal/mol

reactant: Clc1ccc(CSCc2ccncc2)cc1
product: ClC1=C[C@H]2C(=CC1)CS[C@@H]2c1ccncc1
barrier: 82.8 ± 2.3 kcal/mol
reaction energy: 14.6 ± 1.1 kcal/mol

reactant: COC(=O)CSCc1ccc(C)cc1
product: COC(=O)[C@H]1SCC2=CCC(C)=C[C@@H]21
barrier: 79.6 ± 1.0 kcal/mol
reaction energy: 15.4 ± 1.0 kcal/mol

reactant: N#CCCSCC=O
product: C=CO.N#CCC=S
barrier: 46.0 ± 0.6 kcal/mol
reaction energy: 32.4 ± 0.6 kcal/mol

reactant: N#CCCSCC=O
product: OC1CSCC=C=N1
barrier: 53.2 ± 0.6 kcal/mol
reaction energy: 29.6 ± 0.6 kcal/mol

reactant: N#CCCSCC=O
product: N=C1CCSC=CO1
barrier: 60.4 ± 0.6 kcal/mol
reaction energy: 9.3 ± 0.6 kcal/mol

reactant: N#CCCSCC=O
product: N#CCCS/C=C/O
barrier: 68.3 ± 0.6 kcal/mol
reaction energy: 7.3 ± 0.6 kcal/mol

reactant: N#CCCSCC=O
product: C=C=O.N#CCCS
barrier: 69.7 ± 2.1 kcal/mol
reaction energy: 20.0 ± 0.6 kcal/mol

reactant: N#CCCSCC=O
product: N#C[C@H]1CSC[C@H]1O
barrier: 83.6 ± 0.6 kcal/mol
reaction energy: -9.9 ± 0.6 kcal/mol

reactant: N#CCCSCC=O
product: N=C1CCSC1C=O
barrier: 86.7 ± 0.6 kcal/mol
reaction energy: -0.6 ± 0.6 kcal/mol

reactant: N#CCCSCC=O
product: N=C=CCSCC=O
barrier: 92.1 ± 0.6 kcal/mol
reaction energy: 26.1 ± 0.6 kcal/mol

reactant: C#CCSCN
product: C=C=C.NC=S
barrier: 40.1 ± 0.4 kcal/mol
reaction energy: 2.7 ± 0.4 kcal/mol

reactant: C#CCSCN
product: C#CCS.C=N
barrier: 49.1 ± 0.4 kcal/mol
reaction energy: 23.1 ± 0.4 kcal/mol

reactant: C#CCSCN
product: C1=CNCSC1
barrier: 75.9 ± 2.0 kcal/mol
reaction energy: -32.3 ± 0.4 kcal/mol

reactant: CCCSCS(C)(=O)=O
product: CCCSC=S(C)(=O)O
barrier: 61.8 ± 0.6 kcal/mol
reaction energy: 42.2 ± 0.6 kcal/mol

reactant: CCCSCS(C)(=O)=O
product: C=S(=O)(O)CSCCC
barrier: 65.1 ± 0.6 kcal/mol
reaction energy: 46.8 ± 0.6 kcal/mol

reactant: CCCSCS(C)(=O)=O
product: C=S(C)(=O)O.CCC=S
barrier: 75.8 ± 0.6 kcal/mol
reaction energy: 66.6 ± 0.6 kcal/mol

reactant: CCCSCS(C)(=O)=O
product: C=CC.CS(=O)(=O)CS
barrier: 75.8 ± 0.6 kcal/mol
reaction energy: 23.8 ± 0.6 kcal/mol

reactant: CCCSCS(C)(=O)=O
product: CCC[O+]=S(C)(=O)C[S-]
barrier: 79.2 ± 0.7 kcal/mol
reaction energy: 47.1 ± 0.7 kcal/mol

reactant: CCCSCS(C)(=O)=O
product: C=S(C)(=O)OSCCC
barrier: 88.5 ± 2.1 kcal/mol
reaction energy: 61.2 ± 0.7 kcal/mol